Calculated relative energies of isomers, kJ/mol (gas phase, electronic energies; best shapes found; ±3 kJ/mol)

| isomer | energy |
|---|---|
| C=C1CC(N)=NC(C)(F)S1 | 0 |
| NC1CC(=S)CCC(F)=N1 | 38 |
| C=C1C[C@@H](N)N2C[C@]2(F)S1 | 145 |
| C=C(C)SC1(F)CN1C=N | 204 |
| C=C(CC=N)SC1(F)CN1 | 211 |

| isomer | energy |
|---|---|
| O=C1C[C@@]2(O)C[C@@H]1CS2 | 0 |
| O=C1CC(O)=C(CS)C1 | 42 |
| C=C(O)C(=C)CC(O)=S | 97 |
| C=C1C[C@@]2(O)C[C@]1(O)S2 | 122 |
| OC1=C2CSC(O)(C1)C2 | 209 |

| isomer | energy |
|---|---|
| CSC(Cl)=C=C(C)F | 0 |
| CSC(F)=C=C(C)Cl | 3 |
| CC#CC(F)(Cl)SC | 5 |
| CSC1(F)C(C)=C1Cl | 42 |

| isomer | energy |
|---|---|
| CC1=CCOC1(C)Cl | 0 |
| CC1=C(C)C(Cl)CO1 | 1 |
| C=CC(C)(Cl)C(C)=O | 24 |
| C=C(Cl)/C(C)=C\CO | 84 |